Calculated relative energies of isomers, kcal/mol (gas phase, no zero-point energy; best shapes found; ±0.5 kcal/mol)

| isomer | energy |
|---|---|
| NCC(=O)C(=O)F | 0 |
| O=C(F)C1(O)CN1 | 16 |
| O=C1CNC1(O)F | 17 |
| [NH2+]=C/C([O-])=C(\O)F | 35 |

| isomer | energy |
|---|---|
| O=C1CCOC(=O)C1 | 0 |
| C=CC(=O)OC(C)=O | 6 |
| CC1OC=CC(=O)O1 | 7 |
| CC(=O)OCC=C=O | 16 |
| C=C1OCCC(=O)O1 | 18 |
| C=C(O)OCC=C=O | 43 |